Ring closure (ring of 5), calculated barrier (gas phase, electronic energies; ±0.6 kcal/mol)

(barrier; kcal/mol)
N#C/C=C/C=[N+]=[N-] | N#CC1C=CN=N1 | 24
[N-]=[N+]=C/C=C\C=O | O=CC1C=CN=N1 | 26
[N-]=[N+]=NC(=O)/C=C\Cl | Cl/C=C\c1nnno1 | 18
C=NN1C=CCC1=C=NC | C/N=C1\CN=[N+]2C=CC[C-]12 | 13
CC(=O)N/C=C/C=[N+]=[N-] | CC(=O)NC1C=CN=N1 | 22
[N-]=[N+]=NC(=O)/C=C/CO | OC/C=C/c1nnno1 | 21